Calculated start, saddle point and product (electronic energies, gas phase; ±0.6 kcal/mol)

C#CC[C@@H]1[C@H]2[C@@H](N)[C@@H]12 → C#CC[C@@H]1C[C@H]1C=N

Start (Å)
C 0.8 -1.3 -0.0
C 1.8 -0.7 0.9
C 1.1 0.2 -0.1
C -0.3 -0.3 0.1
N 1.6 -0.6 2.3
C -1.3 -0.1 -1.1
C -2.0 1.1 -1.1
C -2.6 2.2 -1.1
H 0.9 -2.0 -0.8
H 2.8 -0.9 0.6
H 1.5 0.8 -1.0
H -0.8 -0.1 1.1
H 2.0 0.2 2.7
H 0.6 -0.7 2.5
H -0.8 -0.3 -2.0
H -2.1 -0.9 -1.0
H -3.1 3.1 -1.2

Saddle point (Å), 38.0 kcal/mol above the start
C 0.8 -1.0 -0.0
C 1.8 -1.1 1.0
C 1.0 0.8 -0.0
C -0.3 -0.0 0.1
N 1.6 -0.7 2.3
C -1.3 -0.1 -1.1
C -2.1 1.1 -1.2
C -2.9 2.0 -1.2
H 1.0 -1.5 -1.0
H 2.6 -1.7 0.8
H 1.2 0.9 -1.1
H -0.8 0.0 1.0
H 2.5 -0.7 2.8
H 1.0 0.1 2.4
H -0.7 -0.2 -2.0
H -1.9 -1.0 -1.0
H -3.5 2.9 -1.2

Product (Å), -24.5 kcal/mol from the start
C 1.1 -0.7 -0.0
C 1.8 -1.2 1.2
C 0.9 0.8 -0.1
C -0.2 -0.0 0.1
N 1.8 -0.6 2.3
C -1.3 -0.2 -0.9
C -2.3 0.8 -1.0
C -3.1 1.7 -1.0
H 1.3 -1.2 -1.0
H 2.2 -2.2 1.0
H 1.0 1.3 -1.1
H -0.6 -0.0 1.2
H 2.3 -1.2 3.0
H 1.3 1.4 0.7
H -0.7 -0.3 -1.9
H -1.8 -1.2 -0.8
H -3.8 2.5 -1.0

Bond lengths, start to saddle to product (Å; atoms in order): C2–C3 1.50, 2.33, 2.57; N5–H14 1.01, 1.01, 2.57; C3–H14 2.84, 2.55, 1.08


C1=CCC2NC2=C1 → N=C1C=C[C@@H]2C[C@H]12 ([1,5] shift of a group)

Start (Å)
C 1.4 -0.8 -0.3
C 1.4 0.2 0.6
C 0.1 0.8 1.0
C -0.9 0.8 -0.2
N -2.1 -0.1 -0.2
C -0.9 -0.5 -0.8
C 0.1 -1.4 -0.8
H 2.3 -1.3 -0.6
H 2.3 0.6 1.0
H 0.2 1.8 1.4
H -0.3 0.2 1.8
H -0.9 1.7 -0.8
H -2.7 0.3 -0.9
H 0.0 -2.4 -1.0

Saddle point (Å), 16.2 kcal/mol above the start
C 1.3 -0.9 -0.3
C 1.4 0.3 0.5
C 0.1 0.8 1.1
C -0.6 0.8 -0.1
N -2.3 -0.4 -0.6
C -0.9 -0.5 -0.6
C 0.1 -1.4 -0.6
H 2.3 -1.3 -0.6
H 2.3 0.9 0.6
H 0.3 1.8 1.6
H -0.3 0.1 1.8
H -0.8 1.7 -0.7
H -2.6 0.4 -1.0
H -0.1 -2.5 -0.9

Product (Å), -37.6 kcal/mol from the start
C 1.2 -1.0 -0.2
C 1.1 0.5 0.1
C 0.2 0.8 1.3
C -0.3 0.9 -0.1
N -2.2 -0.5 -1.0
C -1.0 -0.4 -0.6
C 0.0 -1.4 -0.6
H 2.1 -1.5 -0.1
H 2.0 1.2 -0.1
H 0.4 1.7 1.8
H -0.1 -0.0 1.9
H -0.6 1.8 -0.5
H -2.7 0.3 -1.0
H -0.2 -2.5 -0.8

Changing bonds at start, saddle and product (Å; atoms numbered as listed): C4–N5 1.54, 2.10, 2.51; C2–C4 2.43, 2.20, 1.51